[R]C(C)Cl with methoxide (substitution at carbon): computed barriers against R (gas phase, electronic energies; relative to the pair in contact; lowest routes found)

R = ethynyl: C#CC(C)Cl.C[O-] → C#CC(C)OC.[Cl-]

barrier, kJ/mol
CC(Cl)c1ccc(C#N)cc1.C[O-] → COC(C)c1ccc(C#N)cc1.[Cl-]: 51 ± 4
CC(Cl)c1ccc(N)cc1.C[O-] → COC(C)c1ccc(N)cc1.[Cl-]: 42 ± 4
CC(Cl)C(C)(C)C.C[O-] → COC(C)C(C)(C)C.[Cl-]: 53 ± 3
C#CC(C)Cl.C[O-] → C#CC(C)OC.[Cl-]: 24 ± 2
CC(Cl)C(F)F.C[O-] → COC(C)C(F)F.[Cl-]: 27 ± 2
CC(C)C(C)Cl.C[O-] → COC(C)C(C)C.[Cl-]: 37 ± 2
CCC(C)Cl.C[O-] → CCC(C)OC.[Cl-]: 35 ± 2
CC(F)Cl.C[O-] → COC(C)F.[Cl-]: 39 ± 2
CC(Cl)c1ccc(Cl)cc1.C[O-] → COC(C)c1ccc(Cl)cc1.[Cl-]: 57 ± 4